Retro-[3+2] cycloaddition: 4 computed examples (gas phase, electronic energies; machine-learned potential, ±3 kJ/mol)

(barrier; kJ/mol)
CCC1SNOC1=O → CCC=S=N.O=C=O: 81
CN1NCC(C)(C)O1 → CC(C)=O.[CH2-]/[NH+]=N/C: 94
CN1NCC(C)(C)O1 → CC(C)=O.[CH2-]/[NH+]=N\C: 101
CC[C@H](O)[C@@H]1CN=NS1 → C=CC(O)CC.N#[N+][S-]: 141